Calculated reaction path (electronic energies, gas phase; ±0.7 kcal/mol)

C#Cc1cccc([SiH3])c1 → C#C[C@H]1C=C[C@@H]2[SiH2]C2=C1

Reactant (Å):
C -0.49 0.28 0.54
C -0.00 -1.02 0.40
C 0.84 -1.30 -0.69
C 1.18 -0.31 -1.60
C 0.68 0.98 -1.45
C -0.16 1.28 -0.38
Si -0.48 -2.36 1.61
C -0.67 2.61 -0.21
C -1.10 3.73 -0.06
H -1.13 0.53 1.37
H 1.24 -2.30 -0.82
H 1.83 -0.54 -2.44
H 0.94 1.76 -2.16
H -0.67 -1.76 2.94
H 0.59 -3.37 1.66
H -1.73 -3.02 1.20
H -1.48 4.71 0.06

Transition state (Å), 107.3 kcal/mol above it:
C 0.62 0.51 1.00
C 1.31 -0.69 0.93
C 1.25 -1.32 -0.39
C 1.07 -0.53 -1.57
C 0.32 0.59 -1.44
C -0.27 0.79 -0.12
Si -0.19 -1.73 1.12
C -1.23 1.85 0.03
C -2.05 2.73 0.17
H 0.41 0.98 1.95
H 1.68 -2.31 -0.48
H 1.46 -0.86 -2.52
H 0.04 1.23 -2.27
H -1.25 -1.23 2.02
H -0.07 -3.20 1.30
H -0.94 -0.44 -0.03
H -2.77 3.50 0.29

Product (Å), at +59.7 kcal/mol:
C -0.71 0.29 1.15
C 0.13 -0.74 1.09
C 0.73 -1.24 -0.20
C 0.03 -0.75 -1.41
C -0.71 0.36 -1.35
C -0.87 1.18 -0.08
Si 0.28 -2.54 1.09
C 0.09 2.30 -0.07
C 0.87 3.21 -0.06
H -1.35 0.48 2.00
H 1.82 -1.18 -0.25
H 0.14 -1.28 -2.34
H -1.22 0.73 -2.23
H -0.95 -3.34 1.01
H 1.40 -3.23 1.74
H -1.87 1.61 -0.06
H 1.57 4.01 -0.06

Bond lengths, start to saddle to product (Å; atoms in order): Si7–H16 1.48, 1.89, 4.81; C3–Si7 2.85, 2.13, 1.88; C6–H16 4.84, 1.40, 1.09